Easiest reactions found, calculated (gas phase, no zero-point energy; products apart; closed-shell steps only; machine-learned potential)

Start: C=C1OCC[C@H](C)[C@H]1C
→ C=C[C@H](C)[C@@H](C)C(C)=O: Ea = 61.3 ± 0.4 kcal/mol, ΔE -0.6 ± 0.4 kcal/mol
→ C.C=C1OCC=CC1C: Ea = 96.1 ± 2.0 kcal/mol, ΔE 22.1 ± 0.4 kcal/mol
→ C=C[C@H](C)[C@@H](C)CC=O: Ea = 99.2 ± 0.4 kcal/mol, ΔE 7.5 ± 0.4 kcal/mol

Start: CC1=NCN2OC12
→ CC1=NCNC1=O: Ea = 34.1 ± 2.1 kcal/mol, ΔE -70.0 ± 0.5 kcal/mol
→ C[C@]12N=CN[C@H]1O2: Ea = 47.4 ± 0.5 kcal/mol, ΔE -36.8 ± 0.5 kcal/mol
→ CC1=NC=NC1O: Ea = 50.4 ± 0.7 kcal/mol, ΔE -47.4 ± 0.5 kcal/mol
→ CC1=CONC=N1: Ea = 65.9 ± 0.5 kcal/mol, ΔE -1.1 ± 0.5 kcal/mol
→ CC1=CON=CN1: Ea = 66.5 ± 0.5 kcal/mol, ΔE -9.0 ± 0.5 kcal/mol

Start: NC(Cl)C1=CO1
→ N/C=C(\Cl)C=O: Ea = 3.8 ± 0.4 kcal/mol, ΔE -81.3 ± 0.5 kcal/mol